Loss of ketene, calculated (gas phase, electronic energies; products apart; closed-shell steps only; from a machine-learned potential)

(reaction energy; kcal/mol)
- CC(=O)C1(N(C)N)CC1=S → C=C=O.CN(N)C1=C(S)C1: 41.0 ± 0.7
- CCC(F)(SC)C(C)=O → C=C=O.CCC(F)SC: 27.6 ± 0.6
- C=COC(C)/C=C/F → C/C=C/CF.C=C=O: 5.3 ± 0.6
- C#COC(=C)C1COCSN1 → C=C=C1COCSN1.C=C=O: -4.1 ± 0.8
- C=C(O)OC#CC(C)=O → C=C=O.CC(=O)C#CO: 7.8 ± 0.4
- C=C(C)P(CN)C(=C)O → C=C=O.CC(C)=PCN: 21.2 ± 0.6
- C=C(O)OC#CC(C)=O → C=C=O.CC(=O)C=C=O: -28.6 ± 0.4
- C/N=C(\Br)N(SC)C(C)=O → C=C=O.CN/C(Br)=N/SC: 28.0 ± 0.7
- C=C(O)C(N)C(C)=N → C=C=O.CC(=N)CN: 20.9 ± 0.6